Computed reactions and their energies (gas phase, no zero-point energy; relative to separate molecules; products apart, ions in contact; closed-shell steps only)

Reactions of N=C=CCOS.O=Cc1ccon1

| product | reaction energy (kcal/mol) |
|---|---|
| N#C[C@@H](COS)[C@@H]1CON=C1C=O | -28.9 ± 0.9 |
| O=CC1(N=C=CCOS)C=CON1 | 12.8 ± 0.9 |
| N=C1[C@@H]2C=C(C=O)N(O2)[C@@H]1COS | 1.3 ± 0.9 |

Reactions of CN(O)C1(C)CCCC1

| product | reaction energy (kcal/mol) |
|---|---|
| C=NC1(C)CCCC1.O | -21.8 ± 0.6 |

Reactions of O=C1[C@H]2C[C@@H]12

| product | reaction energy (kcal/mol) |
|---|---|
| C=CC=C=O | -25.1 ± 0.2 |
| O=C1C=CC1 | -21.7 ± 0.2 |
| OC1=C2CC12 | 36.9 ± 0.3 |

Reactions of C#CC(C)(S)/C=N/C

| product | reaction energy (kcal/mol) |
|---|---|
| C=N[C@@H]1C(=C)[C@@]1(C)S | 4.8 ± 0.6 |
| C#C[C@@]1(C)S[C@@H]1NC | -0.5 ± 0.6 |

Reactions of C=CSC(N)=S.FC1=COO1

| product | reaction energy (kcal/mol) |
|---|---|
| C=CSC(=N)SC1(F)COO1 | -24.2 ± 0.8 |

Reactions of C/C=C1/CC1=N.SN1[C@@H]2C[C@@]21S

| product | reaction energy (kcal/mol) |
|---|---|
| CCC1=C([NH-])C1.S=[N+]1[C@@H]2C[C@@]21S | 31.4 ± 2.2 |
| C[C@H](C1=C(N)C1)[C@@H]1[C@H]2N(S)[C@@]12S | -23.5 ± 0.8 |